Computed reactions, easiest found (gas phase, electronic energies; products apart; closed-shell steps only; machine-learned potential, ±0.6 kcal/mol)

Reactant: CCC(Br)c1ccc(OC)cc1
Product: Br.C/C=C/c1ccc(OC)cc1
Reaction energy: +18.7 kcal/mol
Barrier: 43.4 kcal/mol

Reactant: CCC(Br)c1ccc(OC)cc1
Product: COC1=C[C@@H]2CC[C@@H](Br)C2=CC1
Reaction energy: +17.5 kcal/mol
Barrier: 99.9 kcal/mol

Reactant: CCC(Br)c1ccc(OC)cc1
Product: C=C.COc1ccc(CBr)cc1
Reaction energy: +28.1 kcal/mol
Barrier: 108.3 kcal/mol

---

Reactant: CCC(Br)CC(=O)O
Product: Br.CC/C=C/C(=O)O
Reaction energy: +19.8 kcal/mol
Barrier: 51.9 kcal/mol

Reactant: CCC(Br)CC(=O)O
Product: Br.CC/C=C\C(=O)O
Reaction energy: +21.6 kcal/mol
Barrier: 53.1 kcal/mol

Reactant: CCC(Br)CC(=O)O
Product: Br.C/C=C\CC(=O)O
Reaction energy: +22.7 kcal/mol
Barrier: 55.5 kcal/mol

Reactant: CCC(Br)CC(=O)O
Product: CCC(Br)C=C(O)O
Reaction energy: +22.8 kcal/mol
Barrier: 74.4 kcal/mol

Reactant: CCC(Br)CC(=O)O
Product: CCC(C)Br.O=C=O
Reaction energy: -5.8 kcal/mol
Barrier: 76.2 kcal/mol

Reactant: CCC(Br)CC(=O)O
Product: CCC(CBr)C(=O)O
Reaction energy: +1.9 kcal/mol
Barrier: 77.5 kcal/mol

Reactant: CCC(Br)CC(=O)O
Product: CCC(Br)C=C=O.O
Reaction energy: +38.0 kcal/mol
Barrier: 79.0 kcal/mol

---

Reactant: CCC(Br)S(C)(=O)=O
Product: CCC(Br)=S(C)(=O)O
Reaction energy: +48.3 kcal/mol
Barrier: 62.6 kcal/mol

Reactant: CCC(Br)S(C)(=O)=O
Product: C=S(=O)(O)C(Br)CC
Reaction energy: +45.9 kcal/mol
Barrier: 64.4 kcal/mol

Reactant: CCC(Br)S(C)(=O)=O
Product: Br.C/C=C/S(C)(=O)=O
Reaction energy: +18.6 kcal/mol
Barrier: 66.5 kcal/mol

Reactant: CCC(Br)S(C)(=O)=O
Product: CC(Br)CS(C)(=O)=O
Reaction energy: -2.5 kcal/mol
Barrier: 73.2 kcal/mol

Reactant: CCC(Br)S(C)(=O)=O
Product: CCC(C)S(=O)(=O)Br
Reaction energy: -5.9 kcal/mol
Barrier: 77.2 kcal/mol

Reactant: CCC(Br)S(C)(=O)=O
Product: CS1(=O)(O)CCC1Br
Reaction energy: +56.7 kcal/mol
Barrier: 84.7 kcal/mol

Reactant: CCC(Br)S(C)(=O)=O
Product: C=C.CS(=O)(O)=CBr
Reaction energy: +75.3 kcal/mol
Barrier: 88.2 kcal/mol

---

Reactant: O=C(O)C(Br)CCO
Product: OC1(O)OCCC1Br
Reaction energy: +4.1 kcal/mol
Barrier: 41.6 kcal/mol

Reactant: O=C(O)C(Br)CCO
Product: O.O=C1OCCC1Br
Reaction energy: +6.0 kcal/mol
Barrier: 48.7 kcal/mol

Reactant: O=C(O)C(Br)CCO
Product: C=CO.OC(O)=CBr
Reaction energy: +45.4 kcal/mol
Barrier: 75.1 kcal/mol

Reactant: O=C(O)C(Br)CCO
Product: OCCC(Br)=C(O)O
Reaction energy: +22.0 kcal/mol
Barrier: 76.6 kcal/mol

Reactant: O=C(O)C(Br)CCO
Product: O=C(O)C(CO)CBr
Reaction energy: -0.7 kcal/mol
Barrier: 77.1 kcal/mol

Reactant: O=C(O)C(Br)CCO
Product: O=C=O.OCCCBr
Reaction energy: -7.3 kcal/mol
Barrier: 77.2 kcal/mol